Ring closure (ring of 6), calculated barrier and reaction energy (gas phase, no zero-point energy; closed-shell steps only; ±0.8 kcal/mol)

(barrier, reaction energy; kcal/mol)
CC=C=C(C=S)/N=N\CNC | C/C=C1/C(=C\[S-])N=NC[NH+]1C | 10.9 | -17.4
CC#CN(ONC)C(=O)N=O | CNO[N+]1=C=C(C)ON=C1[O-] | 26.8 | 0.6
C=C/C=C(SC)\C(Cl)=N\CC | CCN1CC=CC(SC)=C1Cl | 27.5 | -5.6
C#C/C=C\C(S)=C/C | CC1C=C=CC=C1S | 36.2 | 9.0
C=C=C=NC=C=O | O=C1C=NC#CC1 | 48.3 | 16.6
C=C([O-])c1ccc(C(F)(F)F)cc1 | [O-]C1=C2C=CC(C(F)(F)F)(C=C2)C1 | 83.8 | 59.7